Calculated start, saddle point and product (electronic energies, gas phase; ±3 kJ/mol)

C=CC(C)(C)O/C(F)=C/[SiH3] → CC(C)=CCC([SiH3])C(=O)F ([3,3] sigmatropic shift)

Reactant (Å):
C -1.3 -0.3 -2.1
C -1.3 0.2 -0.8
C -0.4 1.2 -0.3
C 0.6 1.8 -1.3
C -1.2 2.4 0.3
O 0.4 0.7 0.9
C 0.8 -0.5 0.8
F 1.6 -0.7 -0.3
C 0.6 -1.5 1.7
Si 1.4 -3.2 1.6
H -0.6 0.1 -2.8
H -2.0 -1.0 -2.4
H -2.0 -0.2 -0.1
H 1.3 2.5 -0.8
H 1.2 1.0 -1.8
H 0.1 2.4 -2.1
H -0.5 3.1 0.8
H -1.9 2.0 1.0
H -1.8 2.9 -0.5
H -0.0 -1.2 2.5
H 2.3 -3.4 2.8
H 0.3 -4.2 1.6
H 2.2 -3.4 0.4

Transition state (Å), 74 kJ/mol above it:
C -0.9 -0.9 -0.9
C -1.4 0.3 -0.4
C -0.6 1.4 -0.3
C 0.4 1.8 -1.3
C -1.2 2.6 0.4
O 0.6 0.8 1.1
C 1.1 -0.3 0.9
F 2.2 -0.3 0.2
C 0.5 -1.5 1.0
Si 1.2 -3.1 0.6
H 0.0 -0.9 -1.6
H -1.5 -1.8 -0.9
H -2.3 0.2 0.2
H 1.2 2.4 -0.9
H 0.9 1.0 -1.8
H -0.1 2.4 -2.1
H -0.4 3.2 0.8
H -1.8 2.2 1.3
H -1.8 3.2 -0.3
H -0.4 -1.5 1.6
H 2.1 -3.6 1.7
H 0.1 -4.1 0.5
H 1.9 -3.1 -0.7

Product (Å), at -126 kJ/mol:
C -0.4 -1.0 -0.3
C -1.1 0.3 -0.1
C -0.8 1.5 -0.6
C 0.2 1.8 -1.7
C -1.6 2.7 -0.3
O 1.6 -0.0 2.5
C 1.4 -0.4 1.4
F 2.1 -0.0 0.4
C 0.4 -1.4 1.0
Si 1.2 -3.1 0.6
H 0.3 -0.9 -1.1
H -1.1 -1.7 -0.5
H -1.9 0.3 0.7
H 0.9 2.5 -1.3
H 0.8 0.9 -1.9
H -0.2 2.2 -2.6
H -0.9 3.5 0.2
H -2.4 2.5 0.5
H -2.1 3.2 -1.1
H -0.3 -1.6 1.8
H 2.0 -3.5 1.8
H 0.1 -4.1 0.4
H 2.0 -3.0 -0.6

Changing bonds at start, saddle and product (Å; atoms numbered as listed): C3-O6 1.47, 1.97, 4.25; C1-C9 4.41, 2.46, 1.54